Calculated reactions (gas phase, electronic energies; closed-shell steps only; machine-learned potential)

CC#CC[SiH2]C#CC

| product | barrier (kcal/mol) | kind |
|---|---|---|
| C#CC.CC#CC=[SiH2] | 91.6 ± 0.6 |  |
| C=C=C=[SiH2].CC#CC | 94.9 ± 0.6 |  |
| C[C@]12[C@]3(C)[C@]14C[SiH2][C@@]234 | 102.7 ± 2.1 |  |

C[SiH2]P(C)C

| product | barrier (kcal/mol) | kind |
|---|---|---|
| C[SiH]1CP1C.[H][H] | 85.1 ± 0.3 | loss of hydrogen |
| C=[SiH]P(C)C.[H][H] | 91.8 ± 0.4 | loss of hydrogen |
| C.CP1C[SiH2]1 | 93.6 ± 0.4 | loss of methane |